Hydrogen transfer between molecules, calculated barrier (gas phase, no zero-point energy; relative to separate molecules; closed-shell steps only)

(barrier; kJ/mol)
- CC(C)=CN=S.CN1C=C1CF → CC(C)/C=N\[S-].C[N+]1=CC/1=C/F: 184 ± 9
- O=C(Cl)CCl.[CH2-][S+](C)C → C[S+](C)C.[O-]/C(Cl)=C\Cl: 14 ± 3
- N/C=N/CN.N=CC(=O)ON → N/C=C(\[O-])ON.NC#[N+]CN: 213 ± 9
- C=COPCC.O=C=NN=S → C=C/[O+]=P/CC.O=C=NN[S-]: 85 ± 9
- O=C=CBr.[CH2-][S+](C)C → C[S+](C)C.[O-]C#CBr: 32 ± 2